Easiest reactions found, calculated (electronic energies, gas phase; products apart; closed-shell steps only)

reactant: CC/C(C)=C(/F)CN
product: C=C(F)/C(C)=C\C.N
reaction energy: +12.8 ± 0.6 kcal/mol
barrier: 62.8 ± 0.6 kcal/mol

reactant: CC/C(C)=C(/F)CN
product: C=C(F)/C(C)=C/C.N
reaction energy: +10.4 ± 0.6 kcal/mol
barrier: 63.8 ± 0.6 kcal/mol

reactant: CC/C(C)=C(/F)CN
product: CCC(C)=C=CN.F
reaction energy: +22.6 ± 0.6 kcal/mol
barrier: 72.8 ± 0.6 kcal/mol

reactant: CC/C(C)=C(/F)CN
product: C=C(F)C(=C)CC.N
reaction energy: +12.3 ± 0.6 kcal/mol
barrier: 74.0 ± 0.6 kcal/mol

reactant: CC/C(C)=C(/F)CN
product: CC[C@@H](C)[C@@]1(F)CN1
reaction energy: +8.7 ± 0.6 kcal/mol
barrier: 82.2 ± 0.6 kcal/mol

reactant: CC/C(C)=C(/F)CN
product: C.C=C(C)/C(F)=C/N
reaction energy: +12.2 ± 0.6 kcal/mol
barrier: 82.6 ± 2.1 kcal/mol